Isomers by computed energy, kJ/mol (gas phase, electronic energies; best shapes found; ±3 kJ/mol)

| isomer | energy |
|---|---|
| CC(=O)CC(C)N=C=O | 0 |
| CC1=NC(=O)OC(C)C1 | 3 |
| C/C=C/C(C)=N\C(=O)O | 22 |
| C/C=C\C(C)=N/C(=O)O | 40 |
| C=CC/C(C)=N\C(=O)O | 45 |
| C/C(=C/C(C)O)N=C=O | 50 |
| CC(=O)C/C(C)=N\C=O | 57 |
| CC(=O)/N=C(/C)CC=O | 59 |

| isomer | energy |
|---|---|
| C=C(CCl)C(=O)SC | 0 |
| C=C(CCl)C(=S)OC | 54 |
| CSC1=C(CCl)CO1 | 143 |
| CS/C(O)=C1\CC1Cl | 159 |
| CSC1(O)C/C1=C\Cl | 169 |

| isomer | energy |
|---|---|
| Cc1ccc(COCN)cc1 | 0 |
| CC1=C[C@@H]2NCOC[C@H]2C=C1 | 81 |
| C=C1C=CC(COCN)C=C1 | 117 |

| isomer | energy |
|---|---|
| C[C@@H]1C=CO[C@]1(C)OC=O | 0 |
| C/C(=C/C=O)C(C)OC=O | 13 |
| C/C(CC=O)=C(/C)OC=O | 23 |
| C=C(OC=O)C(C)CC=O | 34 |
| CC1=C[CH-][OH+]C1(C)OC=O | 302 |